Easiest reactions found, calculated (gas phase, electronic energies; machine-learned potential, ±1.3 kJ/mol)

**O=CC(=O)C1=CC1O**
→ O=CC=C=C(O)C=O: barrier 79 kJ/mol, energy change -87 kJ/mol
→ O=C/C=C/C(=O)C=O: barrier 112 kJ/mol, energy change -168 kJ/mol
→ C=C(C=O)C(=O)C=O: barrier 145 kJ/mol, energy change -164 kJ/mol